Calculated reactions, lowest barriers found (gas phase, no zero-point energy; relative to separate molecules; products apart, ions in contact; closed-shell steps only; from a machine-learned potential)

Reactions of CC1SNC1=N.Cl[C@H]1P[C@@H]1Br

| product | reaction energy (kcal/mol) | barrier (kcal/mol) | kind |
|---|---|---|---|
| CC1SNC1=[NH2+].ClC1C=P1.[Br-] | 0 ± 1 | 52 ± 1 | loss of bromide |

Reactions of CC[C@]1(F)C(Br)=CO[C@@H]1C

| product | reaction energy (kcal/mol) | barrier (kcal/mol) | kind |
|---|---|---|---|
| CCc1c(Br)coc1C.F | -4 ± 1 | 46 ± 1 | loss of hydrogen fluoride |
| CCC1=C(Br)[C@@H](F)O[C@@H]1C | -7 ± 1 | 48 ± 1 | [1,3] shift of a group |
| C/C=C1/C(Br)=COC1C.F | 10 ± 1 | 51 ± 1 | loss of hydrogen fluoride |
| C=CC(F)(CC)/C(Br)=C\O | 13 ± 1 | 63 ± 1 |  |
| C=C[C@](F)(CC)[C@@H](Br)C=O | 7 ± 1 | 72 ± 1 |  |
| CCC(C)/C(F)=C(/Br)C=O | 4 ± 1 | 72 ± 1 |  |
| CC[C@@]1(C)C(Br)=CO[C@H]1F | -2 ± 1 | 81 ± 1 |  |
| CC[C@]1(F)[C@@]2(Br)CO[C@@]12C | 33 ± 1 | 97 ± 2 |  |

Reactions of CC1=NCC(S)=NC1(O)P

| product | reaction energy (kcal/mol) | barrier (kcal/mol) | kind |
|---|---|---|---|
| CC1=NCC(=S)NC1(O)P | -5 ± 1 | 32 ± 1 | [1,3] hydrogen shift |
| Cc1ncc(S)nc1O.P | -7 ± 1 | 34 ± 1 |  |
| C/C(=N/CC(=N)S)C(=O)P | 14 ± 1 | 44 ± 1 |  |
| CC1=NCC(S)=NC1=P.O | 9 ± 1 | 51 ± 1 | loss of water |
| C/N=C(/C)C(O)(P)N=C=S | 15 ± 1 | 82 ± 1 |  |

Reactions of CCCSC(=O)C(C)N

| product | reaction energy (kcal/mol) | barrier (kcal/mol) | kind |
|---|---|---|---|
| C=CC.CC(N)C(O)=S | 28 ± 1 | 57 ± 1 | loss of propene |
| CCCOC(=S)C(C)N | 13 ± 1 | 64 ± 1 | [1,3] shift of a group |
| CCCS/C(O)=C(/C)N | 16 ± 1 | 73 ± 1 | [1,3] hydrogen shift |
| C=CC.CC(N)C(=O)S | 26 ± 1 | 74 ± 1 | loss of propene |
| CC(N)C(=O)CCCS | 7 ± 1 | 82 ± 1 |  |
| C[C@H](N)[C@]1(O)CCCS1 | -2 ± 1 | 86 ± 1 |  |

Reactions of CC=C1OCO1.O=C=C=C(O)O

| product | reaction energy (kcal/mol) | barrier (kcal/mol) | kind |
|---|---|---|---|
| CC(C(=C=O)C(=O)O)C1OCO1 | -51 ± 1 | 34 ± 1 | addition |
| C=CC1(C(=C=O)C(O)O)OCO1 | -18 ± 1 | 35 ± 1 | addition |
| C=CC1(C(=O)C=C(O)O)OCO1 | -40 ± 1 | 39 ± 1 | addition |
| C=CC1(C(O)=C=C(O)O)OCO1 | 4 ± 1 | 49 ± 1 | addition |
| CC1OC#CC(O)(O)C12OCO2 | 40 ± 1 | 62 ± 1 | [4+2] cycloaddition |

Reactions of C=C(N)/N=C(/CC)C(C)F

| product | reaction energy (kcal/mol) | barrier (kcal/mol) | kind |
|---|---|---|---|
| CC[C@]1([C@@H](C)F)CC(N)=N1 | -4 ± 1 | 36 ± 1 | ring closure (ring of 4) |
| C/C=C(\N=C(/C)N)C(C)F | -10 ± 1 | 55 ± 1 | [1,5] hydrogen shift |
| CC/C(=N/C(C)=N)C(C)F | -7 ± 1 | 60 ± 1 | [1,3] hydrogen shift |
| C/C=C(CC)\N=C(\N)CF | -4 ± 1 | 64 ± 1 | [1,5] shift of a group |
| CC[C@H](/N=C1/CN1)[C@@H](C)F | 24 ± 1 | 79 ± 2 |  |